[R][SiH2]Cl with hydrogen sulfide: computed barriers against R (electronic energies, gas phase; reactants and products apart; lowest routes found; from a machine-learned potential)

R = dimethylamino: CN(C)[SiH2]Cl.S → CN(C)[SiH](S)Cl.[H][H]

R,barrier / kcal/mol,reaction energy / kcal/mol
acetamido,38.2 ± 0.5,-10.9 ± 0.5
trimethylsilyl,39.8 ± 0.5,-12.2 ± 0.5
dimethylamino,43.5 ± 0.5,-11.6 ± 0.4
methyl,43.5 ± 0.3,-11.3 ± 0.3
isopropenyl,43.8 ± 0.4,-11.3 ± 0.4
2-furyl,44.4 ± 0.6,-11.6 ± 0.6
chloromethyl,44.5 ± 0.4,-10.9 ± 0.3
fluoromethyl,45.4 ± 0.3,-11.0 ± 0.3
difluoromethyl,45.6 ± 0.4,-11.4 ± 0.4
cyano,46.9 ± 0.3,-10.2 ± 0.3
chloro,47.8 ± 0.3,-10.3 ± 0.3
phenoxy,48.1 ± 0.7,-10.5 ± 0.7
ethyl,48.5 ± 0.3,-11.5 ± 0.3
tert-butyl,48.7 ± 0.5,-11.7 ± 0.5
2-thienyl,49.2 ± 0.6,-12.3 ± 0.6